Loss of ketene, calculated barrier and reaction energy (gas phase, no zero-point energy; products apart; closed-shell steps only; ±0.6 kcal/mol)

barrier, reaction energy in kcal/mol
C=CC(/N=C\O)C(C)=O | C/C=C\N=C/O.C=C=O | 64.4 | 24.9
CC(=O)Oc1cnc[nH]1 | C=C=O.Oc1cnc[nH]1 | 68.5 | 36.5
CC(=O)Nc1cnc[nH]1 | C=C=O.Nc1cnc[nH]1 | 79.2 | 42.5
CC(=O)c1cnc[nH]1 | C=C=O.c1c[nH]cn1 | 88.0 | 35.5
C=C(O)CCC1(C)CN1 | C=C=O.CCC1(C)CN1 | 91.4 | 16.8